Sigmatropic shift, calculated barrier and reaction energy (electronic energies, gas phase; closed-shell steps only; machine-learned potential)

barrier, reaction energy in kcal/mol
N#CCc1cccc(N[N+](=O)[O-])c1 → N#CCC1=CC(=N)C(ON=O)C=C1: 49.0 ± 0.9, 13.9 ± 0.9
Cc1cccc(N[N+](=O)[O-])c1 → CC1=CC(=N)C(ON=O)C=C1: 46.3 ± 0.8, 13.0 ± 0.8
O=[N+]([O-])Oc1cccc(CF)c1 → O=NOC1C=CC(CF)=CC1=O: 32.9 ± 2.2, -8.2 ± 0.8
CC(=O)c1cccc(CS(C)(=O)=O)c1 → C=C1C=CC=C(C(C)=O)C1OS(C)=O: 62.2 ± 1.0, 43.2 ± 1.0
O=[N+]([O-])Oc1cccc(CCl)c1 → O=NOC1C=CC(CCl)=CC1=O: 32.8 ± 2.2, -8.2 ± 0.8
COC(=O)Cc1cccc(N[N+](=O)[O-])c1 → COC(=O)CC1=CC(=N)C(ON=O)C=C1: 48.6 ± 1.1, 13.6 ± 1.1
O=[N+]([O-])Nc1cccc(CF)c1 → N=C1C=C(CF)C=CC1ON=O: 46.8 ± 0.9, 13.4 ± 0.8
CCc1cccc(O[N+](=O)[O-])c1 → CCC1=CC(=O)C(ON=O)C=C1: 32.1 ± 2.2, -8.7 ± 0.8